Easiest computed reactions found for N=C=NCOC(F)(F)F, by partner (gas phase, no zero-point energy; relative to separate molecules; ±4 kJ/mol)

phenol: N=C(NCOC(F)(F)F)C1C=CC=CC1=O, barrier 108 kJ/mol, ΔE -37 kJ/mol
cyclopentadiene: N=C1[C@H]2C=C[C@H](C2)N1COC(F)(F)F, barrier 111 kJ/mol, ΔE -102 kJ/mol
methanol: COC(=N)NCOC(F)(F)F, barrier 122 kJ/mol, ΔE -123 kJ/mol
1-methoxybutadiene: COC1C=CC/C(=N/COC(F)(F)F)N1, barrier 123 kJ/mol, ΔE -161 kJ/mol
silane: FC(F)(F)OC/N=C/N[SiH3], barrier 143 kJ/mol, ΔE -187 kJ/mol
dimethylamine: CN(C)N[C]NCOC(F)(F)F, barrier 208 kJ/mol, ΔE 82 kJ/mol